Easiest reactions found, calculated (gas phase, electronic energies; products apart; closed-shell steps only; from a machine-learned potential)

product, barrier, reaction energy (kcal/mol)

**C=CCC(N)(C#N)c1ccco1**
C=CCC1C=CO/C1=C(\N)C#N	39.8 ± 0.8	8.8 ± 0.8  ([3,3] sigmatropic shift)
C=CC.N#CC(=N)c1ccco1	47.5 ± 0.8	16.6 ± 0.8  (loss of propene)
C=CCN=C=C(N)c1ccco1	47.6 ± 0.8	29.7 ± 0.8  ([3,3] sigmatropic shift)
N=C1CC=CC1(N)c1ccco1	110.6 ± 2.2	-4.6 ± 0.8

**C#CCCC(N)C#N**
C=C1CCC(C#N)N1	55.8 ± 0.6	-28.6 ± 0.6
C#CC/C=C/C#N.N	73.7 ± 0.6	14.2 ± 0.6  (loss of ammonia)

**N#CCC(N)(C#N)CC(F)F**
C=C=N.N#CC(=N)CC(F)F	55.1 ± 0.8	44.2 ± 0.8
N#CCC(=N)CC(F)F.[C-]#[NH+]	56.5 ± 0.8	35.1 ± 0.8
N.N#C/C=C(/C#N)CC(F)F	57.9 ± 0.8	13.5 ± 0.8  (loss of ammonia)
C=C(F)F.N#CCC(N)=C=N	83.1 ± 0.8	54.8 ± 0.8
N#CC1(CC(F)F)CC(=N)N1	91.2 ± 0.8	12.0 ± 0.8
CC(F)F.N#CCC(=N)C#N	115.0 ± 0.8	18.9 ± 0.8

**CP(C)C(N)(C#N)CO**
C=O.CP(C)C(N)=C=N	53.4 ± 0.6	46.0 ± 0.6  (loss of formaldehyde)
C=PC.N=C=C(N)CO	62.6 ± 0.6	59.3 ± 0.6
C=C(N)C#N.CP(C)O	68.3 ± 0.7	1.1 ± 0.6
CP(C)N=C=C(N)CO	74.3 ± 0.7	20.8 ± 0.6  ([1,3] shift of a group)
CP(C)C1(N)COC1=N	78.8 ± 0.7	11.4 ± 0.6
C=O.CP(C)C(N)C#N	85.9 ± 0.6	21.7 ± 0.6  (loss of formaldehyde)

**N#CC(N)C[SiH3]**
C=CC#N.N[SiH3]	49.2 ± 0.4	4.4 ± 0.4
N=CC[SiH3].[C-]#[NH+]	50.6 ± 0.4	37.8 ± 0.4
N.N#C/C=C/[SiH3]	66.2 ± 0.4	14.6 ± 0.4  (loss of ammonia)
N.N#C/C=C\[SiH3]	66.7 ± 0.4	15.2 ± 0.4  (loss of ammonia)
NC1C=N[SiH2]C1	76.7 ± 0.5	-12.9 ± 0.4
C=[SiH2].N=C=CN	82.2 ± 0.4	72.4 ± 0.4
C[SiH3].N#CC=N	108.8 ± 0.4	21.4 ± 0.4

**N#CC(N)(N)CB(O)O**
C=C(N)C#N.NB(O)O	33.9 ± 0.6	-1.8 ± 0.6
N=C1OB(O)CC1(N)N	65.1 ± 0.6	2.2 ± 0.6